[4+2] cycloaddition, calculated barrier and reaction energy (electronic energies, gas phase; relative to separate molecules; closed-shell steps only; machine-learned potential, ±0.8 kcal/mol)

(barrier, reaction energy; kcal/mol)
C=C(C)PCBr.C=C(P)/N=N/Cl → CC1(PCBr)CC(P)=NN(Cl)C1: 21.8, -32.5
C=N/C(C)=C\P.CC#CCO → CC1=NCC(CO)=C(C)C1P: 25.3, -63.0
CC#CN.FC1=CC=CC1 → CC1=C(N)[C@]2(F)C=C[C@H]1C2: 19.6, -41.3
C/N=C(\O)ON.S=CC#CSS → CN1SC=C=C(SS)C1(O)ON: 34.2, -3.8
COC#N.O=C1C=NC1 → COC1=NN2C=C(C2)O1: 76.2, +72.5
ClC1=C2CC2=CO1.O=C1O[SiH2]1 → Cl[C@]12O[C@H](C3=C1C3)[C@@]1(O[SiH2]1)O2: 21.1, -1.7